Lowest calculated barriers found (gas phase, no zero-point energy; relative to separate molecules; ±4 kJ/mol)

C=C(P)C#CBr.N=C1C(=N)C1Br
* N=C1[C@H](Br)[C@@]12CC(P)=C=C(Br)N2, energy change -145 kJ/mol   barrier 79 kJ/mol
* N=C1[C@H](Br)[C@]12NCC(P)=C=C2Br, energy change -123 kJ/mol   barrier 103 kJ/mol